Calculated reactions, lowest barriers found (gas phase, no zero-point energy; reactants and products apart; from a machine-learned potential)

Start: CC1=NN[C@@H]2C[C@H]1C2=S

| product | reaction energy (kJ/mol) | barrier (kJ/mol) | kind |
|---|---|---|---|
| CC1=N[NH+]=CCC([S-])=C1 | -15 ± 3 | 130 ± 3 |  |
| CC1=CCC(C#[S+])N[N-]1 | 114 ± 9 | 172 ± 9 | ring opening |
| CC1=NN=CCC1C=S | -26 ± 3 | 259 ± 3 |  |
| C[C@]12N=N[C@@H]3C[C@H]1[C@@]32S | 38 ± 3 | 261 ± 3 |  |


Start: C=C(C)CBS

| product | reaction energy (kJ/mol) | barrier (kJ/mol) | kind |
|---|---|---|---|
| CC1(C)CB1S | 58 ± 2 | 165 ± 2 |  |
| B=S.C=C(C)C | 60 ± 2 | 236 ± 2 |  |
| CC1CBSC1 | -67 ± 2 | 260 ± 2 |  |


Start: C=CCC(CCCO)N=O

| product | reaction energy (kJ/mol) | barrier (kJ/mol) | kind |
|---|---|---|---|
| OCCCC1C=CCON1 | -54 ± 3 | 156 ± 3 |  |
| C=CC.O=N/C=C/CCO | 83 ± 3 | 232 ± 3 | loss of propene |
| OCCCC1=NOCCC1 | -109 ± 3 | 238 ± 3 |  |
| C=CCC(CC)N=O.C=O | 75 ± 3 | 394 ± 3 | loss of formaldehyde |


Start: CC=C=C(/C=C\F)C(C)N

| product | reaction energy (kJ/mol) | barrier (kJ/mol) | kind |
|---|---|---|---|
| C/C=C1\[NH2+]C(C)[C-]1/C=C\F | 156 ± 3 | 199 ± 3 | ring closure (ring of 4) |
| C/C=C/[C@@]1(/C=C\F)N[C@@H]1C | 3 ± 3 | 241 ± 9 |  |
| CC=C=C=CCF.CC=N | 123 ± 3 | 255 ± 3 |  |
| C=CC1=C([C@@H](C)N)[C@@H]1CF | 62 ± 3 | 262 ± 3 |  |
| C=CN.CC=C=C=CCF | 135 ± 3 | 282 ± 3 |  |
| C#C/C(=C\[C@@H](C)F)[C@@H](C)N | -11 ± 3 | 367 ± 3 | [1,5] shift of a group |


Start: CB(N)CCO.O=C=CBr

| product | reaction energy (kJ/mol) | barrier (kJ/mol) | kind |
|---|---|---|---|
| C[B-]1(CCO)[NH2+]C(=O)C1Br | -51 ± 3 | 42 ± 3 | [2+2] cycloaddition |
| CB(N)CCO/C(O)=C\Br | -74 ± 3 | 99 ± 3 | addition |
| CB(N)CCO/C(O)=C/Br | -97 ± 3 | 108 ± 3 | addition |
| CB(N)CCOC(=O)CBr | -193 ± 3 | 126 ± 3 | addition |
| CB(CCO)N/C(O)=C/Br | -88 ± 3 | 144 ± 3 | addition |
| CC(B(N)CCO)C(=O)Br | -178 ± 3 | 147 ± 3 |  |


Start: CC1(O)CCOCN1

| product | reaction energy (kJ/mol) | barrier (kJ/mol) | kind |
|---|---|---|---|
| CC(=O)CCOCN | 29 ± 2 | 182 ± 2 |  |
| CC1=NCOCC1.O | 50 ± 2 | 224 ± 2 | loss of water |
| C=C1CCOCN1.O | 84 ± 2 | 227 ± 2 | loss of water |
| C=NC(C)(O)CCO | 52 ± 2 | 276 ± 2 |  |
| CCOCNC(C)=O | -24 ± 2 | 331 ± 2 |  |
| C=CC(C)(O)NCO | 55 ± 3 | 347 ± 2 |  |


Start: CCOC(C)(N)C1C=C1

| product | reaction energy (kJ/mol) | barrier (kJ/mol) | kind |
|---|---|---|---|
| CC(=N)C1C=C1.CCO | 71 ± 3 | 207 ± 3 | loss of ethanol |
| C=C/C=C(\C)N.CC=O | -129 ± 3 | 256 ± 9 | loss of acetaldehyde |
| C=C.CC(N)(O)C1C=C1 | 69 ± 3 | 295 ± 3 | loss of ethylene |
| C=C(OCC)C1C=C1.N | 66 ± 3 | 309 ± 3 | loss of ammonia |


Start: CCC(=O)[SiH](N)OC(C)C

| product | reaction energy (kJ/mol) | barrier (kJ/mol) | kind |
|---|---|---|---|
| CC[SiH](N)OC(C)C.[C-]#[O+] | -4 ± 3 | 210 ± 3 | loss of carbon monoxide |
| C=CC.CCC(=O)[SiH](N)O | 67 ± 3 | 271 ± 3 | loss of propene |
| C/C=C(/O)[SiH](N)OC(C)C | 21 ± 3 | 286 ± 3 | [1,3] hydrogen shift |
| CC.CC(C)O[SiH]=N.[C-]#[O+] | 196 ± 3 | 322 ± 3 |  |
| CCC.CCC(=O)[Si](N)=O | 78 ± 3 | 339 ± 3 |  |